Calculated reactions (gas phase, electronic energies; relative to separate molecules; closed-shell steps only; machine-learned potential)

reactant: ClC1C[CH:2]=[CH:3]O1.F[C@@H]1C[C@H]1[SH:1]
product: F[C@@H]1C[C@H]1[S:1][C@H:3]1O[C@@H](Cl)C[CH2:2]1
bonds: broken S1–H4; formed S1–C3, H4–C2
barrier: 39 ± 1 kcal/mol
reaction energy: -24 ± 1 kcal/mol

reactant: ClC1C[CH:2]=[CH:3]O1.F[C@@H]1C[C@H]1[SH:1]
product: F[C@@H]1C[C@H]1[S:1][C@@H:2]1C[C@H](Cl)O[CH2:3]1
bonds: broken S1–H4; formed S1–C2, H4–C3
barrier: 56 ± 2 kcal/mol
reaction energy: -21 ± 1 kcal/mol

reactant: ClC1C[CH:2]=[CH:3]O1.F[C@@H]1C[C@H:1]1S
product: F[C@@H]1C[C@:1]1(S)[C@@H:2]1C[C@H](Cl)O[CH2:3]1
bonds: broken C1–H4; formed C1–C2, H4–C3
barrier: 89 ± 1 kcal/mol
reaction energy: -24 ± 1 kcal/mol

reactant: N#CN1C[C@H:1]2[CH2:2][C@@H:3]1[O:4]2
product: N#CN(C[CH:1]=[O:4])[CH:3]=[CH2:2]
bonds: broken C1–C2, C3–O4
barrier: 37 ± 1 kcal/mol
reaction energy: -10 ± 1 kcal/mol

reactant: N#CN1C[C@H:1]2[CH2:2][C@@H:3]1[O:4]2
product: N#CN(C[CH:1]=[CH2:2])[CH:3]=[O:4]
bonds: broken C1–O4, C2–C3
barrier: 53 ± 2 kcal/mol
reaction energy: -23 ± 1 kcal/mol

reactant: C(#[N:1])[N:2]1C[C@H]2C[C@@H:3]1O2
product: C1=[N:1][C@@H:3]2C[C@H](C[N:2]=1)O2
bonds: broken N2–C3; formed N1–C3
barrier: 53 ± 1 kcal/mol
reaction energy: 16 ± 1 kcal/mol

reactant: C(#[N:1])[N:2]1C[C@@H]2O[C@H:4]1[CH2:3]2
product: C(=[NH:1])=[N:2]CC1O[CH:4]=[CH:3]1
bonds: broken N2–C4, C3–H5; formed N1–H5
barrier: 57 ± 1 kcal/mol
reaction energy: 12 ± 1 kcal/mol

reactant: N#CN1C[C@@H]2C[C@H:1]1[O:2]2
product: N#CN1CC([OH:2])C[C:1]1
bonds: broken C1–O2, C1–H3; formed O2–H3
barrier: 65 ± 1 kcal/mol
reaction energy: 16 ± 1 kcal/mol

reactant: C[C@@]1(N)CC(=C=O)[C@H:1]2[NH:2][C@@H:3]12
product: CC1(N)CC(=C=O)[CH2:1][C:3]1=[NH:2]
bonds: broken C1–N2, C3–H4; formed C1–H4
barrier: 55 ± 2 kcal/mol
reaction energy: -17 ± 1 kcal/mol

reactant: C[C@@]1(N)CC(=C=O)[C@H:1]2[NH:2][C@@H:3]12
product: CC1(N)CC(=C=O)[CH:1]=[C:3]1[NH2:2]
bonds: broken C1–N2, C3–H4; formed N2–H4
barrier: 58 ± 1 kcal/mol
reaction energy: -19 ± 1 kcal/mol

reactant: C[C@@]1(N)CC(=C=O)[C@H:1]2[NH:2][C@@H:3]12
product: CC1(N)CC(=C=O)[CH:1]=[N:2][CH2:3]1
bonds: broken C1–C3, N2–H4; formed C3–H4
barrier: 65 ± 1 kcal/mol
reaction energy: -19 ± 1 kcal/mol

reactant: C[C@@]1(N)CC(=C=O)[C@H:1]2[NH:2][C@@H:3]12
product: CC1(N)CC(=C=O)[C:1](=[NH:2])[CH2:3]1
bonds: broken C1–H4, N2–C3; formed C3–H4
barrier: 65 ± 2 kcal/mol
reaction energy: -23 ± 1 kcal/mol

reactant: N[C@:2]1([CH3:1])CC(=C=O)[C@H]2N[C@H:3]21
product: N[C:2](CC(=C=O)C1N[CH2:3]1)=[CH2:1]
bonds: broken C1–H4, C2–C3; formed C3–H4
barrier: 94 ± 1 kcal/mol
reaction energy: 15 ± 1 kcal/mol